[1,3] shift of a group, calculated barrier (gas phase, no zero-point energy; closed-shell steps only; machine-learned potential)

barrier in kJ/mol
- FC(F)(F)C[F+][Al-]([Cl])([Cl])[Cl] → FC(F)(F)C[Cl+][Al-]([F])([Cl])[Cl]: 193 ± 3
- CO/C(=C\Br)NC(C)=C=O → CC(=C=O)NC(=O)C(C)Br: 267 ± 3
- NC1(C(F)=C=S)CO1 → NC1=C(F)C(=S)OC1: 64 ± 2
- C=C[C@]1(Br)[SiH2][C@H]1C → CC1[SiH2]CC=C1Br: 143 ± 2
- CN(C)N(S)/C=C1/CO1 → CN(C)/N=C\C1(S)CO1: 142 ± 9
- C#CC/C([O-])=C/c1ccncc1 → C#CCC(=[CH-])Oc1ccncc1: 336 ± 4
- CC/C=C(\[O-])CC(=O)O → [CH2-]/C(=C/CC)OC(=O)O: 211 ± 2
- COC1=C(OC)N=NCC1 → COC1(C)N=NCCC1=O: 218 ± 9
- CB(C)C(C)C(N)=S → C/C=C(/N)SB(C)C: 48 ± 2
- C/C([O-])=C/c1ccc(C#N)cc1 → [CH-]=C(C)Oc1ccc(C#N)cc1: 324 ± 4